Calculated reactions, lowest barriers found (gas phase, no zero-point energy; products apart; ±3 kJ/mol)

Reactant: CC(=O)NC(N)(O)CS
Product: CC(=N)O.NC(=O)CS
Barrier: 92 kJ/mol
Reaction energy: 46 kJ/mol

Reactant: CC(=O)NC(N)(O)CS
Product: CC(=O)NC(=O)CS.N
Barrier: 160 kJ/mol
Reaction energy: 39 kJ/mol